Calculated reactions, lowest barriers found (electronic energies, gas phase; reactants and products apart; closed-shell steps only)

reactant: CC(=O)NONON
product: CC(=N)O.NON=O
reaction energy: -116 ± 2 kJ/mol
barrier: 89 ± 3 kJ/mol

reactant: CC(=O)NONON
product: CC(=O)NON=O.N
reaction energy: -160 ± 3 kJ/mol
barrier: 176 ± 2 kJ/mol

reactant: CC(=O)NONON
product: C/C([O-])=N/O[NH2+]ON
reaction energy: 145 ± 2 kJ/mol
barrier: 189 ± 2 kJ/mol


reactant: C/N=C/C(C)(C)NC
product: C/N=[C-]/C(C)(C)[NH2+]C
reaction energy: 247 ± 2 kJ/mol
barrier: 253 ± 2 kJ/mol

reactant: C/N=C/C(C)(C)NC
product: C=C(C)/C=N/C.CN
reaction energy: 66 ± 2 kJ/mol
barrier: 267 ± 2 kJ/mol

reactant: C/N=C/C(C)(C)NC
product: C.CN=C=C(C)NC
reaction energy: 124 ± 2 kJ/mol
barrier: 334 ± 9 kJ/mol


reactant: CC(=C/CN)/N=C/F
product: C=C/C(C)=N\C(N)F
reaction energy: -25 ± 2 kJ/mol
barrier: 132 ± 2 kJ/mol

reactant: CC(=C/CN)/N=C/F
product: CC(/C=C\N)=N/CF
reaction energy: -6 ± 2 kJ/mol
barrier: 148 ± 2 kJ/mol

reactant: CC(=C/CN)/N=C/F
product: CC1=N[C@H](F)[C@@H]1CN
reaction energy: 18 ± 2 kJ/mol
barrier: 165 ± 2 kJ/mol

reactant: CC(=C/CN)/N=C/F
product: CC1=CCNC(F)N1
reaction energy: -69 ± 2 kJ/mol
barrier: 177 ± 3 kJ/mol


reactant: CC/N=C/C(C)CC
product: C/C=C/NCC.C=C
reaction energy: 127 ± 2 kJ/mol
barrier: 246 ± 2 kJ/mol

reactant: CC/N=C/C(C)CC
product: C=C.CCC(C)C=N
reaction energy: 99 ± 2 kJ/mol
barrier: 299 ± 2 kJ/mol

reactant: CC/N=C/C(C)CC
product: CCN[C@H]1CC[C@@H]1C
reaction energy: 44 ± 2 kJ/mol
barrier: 311 ± 2 kJ/mol

reactant: CC/N=C/C(C)CC
product: C=C.CC/C=N/CC
reaction energy: 111 ± 2 kJ/mol
barrier: 451 ± 3 kJ/mol


reactant: CC[C@H](C)O[C@H](C)NC
product: C/C=N\C.CCC(C)=O.[H][H]
reaction energy: 150 ± 3 kJ/mol
barrier: 275 ± 3 kJ/mol

reactant: CC[C@H](C)O[C@H](C)NC
product: C/C=C/C.CNC(C)O
reaction energy: 65 ± 3 kJ/mol
barrier: 296 ± 3 kJ/mol

reactant: CC[C@H](C)O[C@H](C)NC
product: C/C=C\C.CNC(C)O
reaction energy: 69 ± 3 kJ/mol
barrier: 303 ± 3 kJ/mol

reactant: CC[C@H](C)O[C@H](C)NC
product: C=COC(C)CC.CN
reaction energy: 91 ± 3 kJ/mol
barrier: 310 ± 3 kJ/mol


reactant: COC1=CC(C)OC1(N)N
product: CO/C(=C/C(C)O)C(=N)N
reaction energy: 20 ± 3 kJ/mol
barrier: 202 ± 3 kJ/mol

reactant: COC1=CC(C)OC1(N)N
product: COC1=CC(C)OC1=N.N
reaction energy: 29 ± 3 kJ/mol
barrier: 235 ± 3 kJ/mol

reactant: COC1=CC(C)OC1(N)N
product: COc1cc(C)oc1N.N
reaction energy: 46 ± 3 kJ/mol
barrier: 278 ± 4 kJ/mol


reactant: C=[O+][O-].CCOS(C)(=O)=O
product: CCOS1(C)(=O)OCOO1
reaction energy: -23 ± 3 kJ/mol
barrier: 39 ± 3 kJ/mol

reactant: C=[O+][O-].CCOS(C)(=O)=O
product: C=O.CCOS1(C)(=O)OO1
reaction energy: 40 ± 3 kJ/mol
barrier: 98 ± 3 kJ/mol

reactant: C=[O+][O-].CCOS(C)(=O)=O
product: C=O.CC[O+]([O-])S(C)(=O)=O
reaction energy: 67 ± 3 kJ/mol
barrier: 116 ± 3 kJ/mol


reactant: BrC1CC=CS1.CC(C)/C=C/Br
product: CC(C)=C[C@H](Br)[C@H]1CS[C@H](Br)C1
reaction energy: -121 ± 4 kJ/mol
barrier: 143 ± 4 kJ/mol

reactant: BrC1CC=CS1.CC(C)/C=C/Br
product: CC(C)[C@H](CBr)[C@H]1C=C[C@H](Br)S1
reaction energy: -98 ± 4 kJ/mol
barrier: 154 ± 4 kJ/mol


reactant: O=C1OC[SiH-]CC1=[OH+]
product: C=C1[OH+][SiH-]COC1=O
reaction energy: 3 ± 2 kJ/mol
barrier: 54 ± 3 kJ/mol

reactant: O=C1OC[SiH-]CC1=[OH+]
product: O=C1C[SiH2]COC1=O
reaction energy: -185 ± 2 kJ/mol
barrier: 73 ± 2 kJ/mol

reactant: O=C1OC[SiH-]CC1=[OH+]
product: O=C1C[SiH-]C[O+]=C1O
reaction energy: 0 ± 2 kJ/mol
barrier: 77 ± 3 kJ/mol

reactant: O=C1OC[SiH-]CC1=[OH+]
product: O=C1OC[SiH]=CC1O
reaction energy: -49 ± 2 kJ/mol
barrier: 121 ± 2 kJ/mol

reactant: O=C1OC[SiH-]CC1=[OH+]
product: CC1(O)[SiH]=COC1=O
reaction energy: -37 ± 2 kJ/mol
barrier: 231 ± 2 kJ/mol


reactant: C1=C[C@@H]2C[C@H]12.CO/C(Br)=C\N
product: CO[C@](Br)(C=N)[C@H]1C[C@@H]2C[C@@H]21
reaction energy: -182 ± 3 kJ/mol
barrier: 75 ± 3 kJ/mol

reactant: C1=C[C@@H]2C[C@H]12.CO/C(Br)=C\N
product: CO[C@](Br)(C=N)[C@@H]1C[C@@H]2C[C@@H]21
reaction energy: -177 ± 3 kJ/mol
barrier: 135 ± 3 kJ/mol

reactant: C1=C[C@@H]2C[C@H]12.CO/C(Br)=C\N
product: CO[C@](Br)(C=N)[C@H]1C[C@H]2C[C@H]21
reaction energy: -180 ± 3 kJ/mol
barrier: 153 ± 3 kJ/mol

reactant: C1=C[C@@H]2C[C@H]12.CO/C(Br)=C\N
product: CO[C@H](Br)[C@H](N)[C@@H]1C=C2C[C@H]21
reaction energy: 67 ± 3 kJ/mol
barrier: 244 ± 3 kJ/mol


reactant: C=CO.CC(S)OS(C)(=O)=O
product: C[C@H](O)S[C@H](C)OS(C)(=O)=O
reaction energy: -98 ± 3 kJ/mol
barrier: 152 ± 3 kJ/mol

reactant: C=CO.CC(S)OS(C)(=O)=O
product: C=COS(C)(=O)(O)OC(C)S
reaction energy: 163 ± 3 kJ/mol
barrier: 186 ± 3 kJ/mol

reactant: C=CO.CC(S)OS(C)(=O)=O
product: CC(S)OS(C)(=O)(O)CC=O
reaction energy: 168 ± 3 kJ/mol
barrier: 195 ± 3 kJ/mol

reactant: C=CO.CC(S)OS(C)(=O)=O
product: C=S(=O)(OCCO)OC(C)S
reaction energy: 150 ± 3 kJ/mol
barrier: 289 ± 3 kJ/mol

reactant: C=CO.CC(S)OS(C)(=O)=O
product: C=C(O)S(C)(=O)(O)OC(C)S
reaction energy: 227 ± 3 kJ/mol
barrier: 338 ± 3 kJ/mol


reactant: CO[C@]1(S)N[C@@]1(C)[C@H](C)Cl
product: COC(=S)[C@@](C)(N)[C@H](C)Cl
reaction energy: -103 ± 3 kJ/mol
barrier: 134 ± 3 kJ/mol

reactant: CO[C@]1(S)N[C@@]1(C)[C@H](C)Cl
product: CO.C[C@H](Cl)[C@]1(C)NC1=S
reaction energy: 77 ± 3 kJ/mol
barrier: 186 ± 3 kJ/mol

reactant: CO[C@]1(S)N[C@@]1(C)[C@H](C)Cl
product: COC1=N[C@@]1(C)[C@H](C)Cl.S
reaction energy: 90 ± 3 kJ/mol
barrier: 226 ± 3 kJ/mol

reactant: CO[C@]1(S)N[C@@]1(C)[C@H](C)Cl
product: COC(=N)[C@](C)(S)[C@H](C)Cl
reaction energy: -88 ± 3 kJ/mol
barrier: 232 ± 9 kJ/mol

reactant: CO[C@]1(S)N[C@@]1(C)[C@H](C)Cl
product: COC(=S)N[C@@H](C)[C@H](C)Cl
reaction energy: -148 ± 3 kJ/mol
barrier: 238 ± 3 kJ/mol

reactant: CO[C@]1(S)N[C@@]1(C)[C@H](C)Cl
product: CO.C[C@H](Cl)[C@]1(C)N=C1S
reaction energy: 88 ± 3 kJ/mol
barrier: 257 ± 3 kJ/mol

reactant: CO[C@]1(S)N[C@@]1(C)[C@H](C)Cl
product: C=C([C@H](C)Cl)[C@](N)(S)OC
reaction energy: -30 ± 3 kJ/mol
barrier: 267 ± 3 kJ/mol